Isomers, calculated energies in eV (gas phase, no zero-point energy; best shapes found; from a machine-learned potential, ±0.04 eV)

O=CC(C/C=C/S)c1ccncc1  0.00
C=CC(S)O/C=C/c1ccncc1  0.64
C=C[C@]1(S)O[C@H]1/C=C1/C=CN=CC1  2.02